Lowest calculated barriers found (electronic energies, gas phase; relative to separate molecules; products apart, ions in contact; closed-shell steps only; from a machine-learned potential)

reactant: Cc1cccc(C(=O)N=[N+]=[N-])c1
product: Cc1cccc(-c2nnno2)c1
barrier: 0.81 ± 0.04 eV
reaction energy: 0.57 ± 0.04 eV

reactant: Cc1cccc(C(=O)N=[N+]=[N-])c1
product: Cc1cccc(N=C=O)c1.N#N
barrier: 1.37 ± 0.04 eV
reaction energy: -2.24 ± 0.04 eV

reactant: Cc1cccc(C(=O)N=[N+]=[N-])c1
product: CC1=CC=CC(=C=O)C1N=[N+]=[N-]
barrier: 2.46 ± 0.04 eV
reaction energy: 2.04 ± 0.04 eV

reactant: Cc1cccc(C(=O)N=[N+]=[N-])c1
product: CC1=C[C@H]2N=NN3C(=O)C(=C1)[C@@H]23
barrier: 3.45 ± 0.04 eV
reaction energy: 2.29 ± 0.04 eV

* * *

reactant: C[C@H]1C(=N)CC[C@]1(O)F
product: CC1C(=N)CCC1=O.F
barrier: 1.80 ± 0.03 eV
reaction energy: 0.42 ± 0.03 eV

reactant: C[C@H]1C(=N)CC[C@]1(O)F
product: CC1=C(O)CCC1=N.F
barrier: 2.19 ± 0.03 eV
reaction energy: 0.48 ± 0.03 eV

reactant: C[C@H]1C(=N)CC[C@]1(O)F
product: CC1C(=N)CC=C1O.F
barrier: 2.48 ± 0.03 eV
reaction energy: 0.87 ± 0.03 eV

reactant: C[C@H]1C(=N)CC[C@]1(O)F
product: CC1=C(N)CCC1(O)F
barrier: 3.30 ± 0.03 eV
reaction energy: -0.02 ± 0.03 eV

reactant: C[C@H]1C(=N)CC[C@]1(O)F
product: CCC(=N)CCC(=O)F
barrier: 3.63 ± 0.03 eV
reaction energy: -0.08 ± 0.03 eV

reactant: C[C@H]1C(=N)CC[C@]1(O)F
product: CCC(=N)C(C)C(=O)F
barrier: 3.63 ± 0.03 eV
reaction energy: 0.06 ± 0.03 eV

reactant: C[C@H]1C(=N)CC[C@]1(O)F
product: C[C@H]1C(=N)C[C@H](F)[C@@H]1O
barrier: 3.70 ± 0.03 eV
reaction energy: 0.41 ± 0.03 eV

reactant: C[C@H]1C(=N)CC[C@]1(O)F
product: C[C@]1(O)CCC(=N)[C@H]1F
barrier: 3.72 ± 0.03 eV
reaction energy: 0.48 ± 0.03 eV

* * *

reactant: Oc1cccc(COc2ccccc2)c1
product: O=C1C=C(COc2ccccc2)C=CC1
barrier: 3.18 ± 0.03 eV
reaction energy: 0.80 ± 0.03 eV

* * *

reactant: FCCc1cccc(C2CC2)c1
product: C/C=C/c1cccc(CCF)c1
barrier: 2.78 ± 0.09 eV
reaction energy: -0.40 ± 0.04 eV

reactant: FCCc1cccc(C2CC2)c1
product: C=C(C)c1cccc(CCF)c1
barrier: 4.45 ± 0.04 eV
reaction energy: -0.38 ± 0.04 eV

* * *

reactant: COOC1CO1.N=C=C1OCS1
product: C[O-].N=C(OC1CO1)C1=[S+]CO1
barrier: 1.25 ± 0.09 eV
reaction energy: -0.84 ± 0.10 eV

* * *

reactant: CCCC(=O)[C@H](C)[C@H](C)[SiH3]
product: CCC[C@H]1O[SiH2][C@@H](C)[C@H]1C
barrier: 2.09 ± 0.03 eV
reaction energy: -1.32 ± 0.03 eV

reactant: CCCC(=O)[C@H](C)[C@H](C)[SiH3]
product: C/C=C(\O)CCC.C=C[SiH3]
barrier: 2.65 ± 0.03 eV
reaction energy: 1.47 ± 0.03 eV

reactant: CCCC(=O)[C@H](C)[C@H](C)[SiH3]
product: C=C.C=C(O)[C@H](C)[C@H](C)[SiH3]
barrier: 2.72 ± 0.03 eV
reaction energy: 1.60 ± 0.03 eV

* * *

reactant: O=C(CNO)OC=S
product: O=CSC(=O)CNO
barrier: 0.85 ± 0.02 eV
reaction energy: -0.14 ± 0.02 eV

reactant: O=C(CNO)OC=S
product: N=CC(=O)OC=S.O
barrier: 2.31 ± 0.03 eV
reaction energy: -0.97 ± 0.02 eV

reactant: O=C(CNO)OC=S
product: O=C1CNO1.OC=S
barrier: 2.37 ± 0.03 eV
reaction energy: 0.57 ± 0.02 eV

* * *

reactant: C=CC(CC)CC#N
product: C/C=C\CC#N.C=C
barrier: 2.67 ± 0.02 eV
reaction energy: 1.18 ± 0.02 eV

reactant: C=CC(CC)CC#N
product: CC[C@H]1[C@H](C)[C@@H]1C#N
barrier: 3.32 ± 0.09 eV
reaction energy: 0.12 ± 0.02 eV

reactant: C=CC(CC)CC#N
product: C#N.C=CC(=C)CC
barrier: 3.70 ± 0.09 eV
reaction energy: 1.14 ± 0.02 eV

reactant: C=CC(CC)CC#N
product: N#CCC1CCCC1
barrier: 4.54 ± 0.02 eV
reaction energy: -0.67 ± 0.02 eV

reactant: C=CC(CC)CC#N
product: C=CC1(CC)CC1=N
barrier: 4.79 ± 0.02 eV
reaction energy: 1.63 ± 0.02 eV

* * *

reactant: CCN(CC)OCS
product: C=[SH+].CCN([O-])CC
barrier: 2.23 ± 0.09 eV
reaction energy: 2.11 ± 0.09 eV

reactant: CCN(CC)OCS
product: CC[NH+](CC)O[CH-]S
barrier: 2.43 ± 0.02 eV
reaction energy: 2.42 ± 0.03 eV

reactant: CCN(CC)OCS
product: C/C=N\CC.OCS
barrier: 2.51 ± 0.02 eV
reaction energy: -0.75 ± 0.02 eV

reactant: CCN(CC)OCS
product: C=C.CCNOCS
barrier: 3.32 ± 0.02 eV
reaction energy: 1.01 ± 0.02 eV

reactant: CCN(CC)OCS
product: CCN(CC)OC=S.[H][H]
barrier: 3.76 ± 0.03 eV
reaction energy: 1.01 ± 0.02 eV

* * *

reactant: N#C[C@H]1O[C@@H]1O
product: N#CC(O)C=O
barrier: 1.78 ± 0.02 eV
reaction energy: -0.68 ± 0.02 eV

reactant: N#C[C@H]1O[C@@H]1O
product: N#CCOC=O
barrier: 2.36 ± 0.02 eV
reaction energy: -1.15 ± 0.02 eV

reactant: N#C[C@H]1O[C@@H]1O
product: N#CC(=O)CO
barrier: 2.53 ± 0.02 eV
reaction energy: -0.71 ± 0.02 eV

* * *

reactant: C=CSCCF.NCCNO
product: NCCN(O)CCSCCF
barrier: 1.85 ± 0.03 eV
reaction energy: -0.82 ± 0.03 eV

reactant: C=CSCCF.NCCNO
product: ONCCNCCSCCF
barrier: 2.13 ± 0.03 eV
reaction energy: -0.69 ± 0.03 eV

reactant: C=CSCCF.NCCNO
product: CC(NCCNO)SCCF
barrier: 2.62 ± 0.03 eV
reaction energy: -0.98 ± 0.03 eV

* * *

reactant: CC(=O)OC(N)N
product: CC(N)=O.NC=O
barrier: 1.97 ± 0.02 eV
reaction energy: 0.00 ± 0.02 eV

reactant: CC(=O)OC(N)N
product: CC(=O)O.N=CN
barrier: 2.49 ± 0.02 eV
reaction energy: 0.41 ± 0.02 eV

reactant: CC(=O)OC(N)N
product: C[C@]1(O)N[C@H](N)O1
barrier: 2.77 ± 0.02 eV
reaction energy: 1.01 ± 0.02 eV

reactant: CC(=O)OC(N)N
product: C=C(O)OC(N)N
barrier: 3.19 ± 0.02 eV
reaction energy: 1.22 ± 0.02 eV

reactant: CC(=O)OC(N)N
product: C=C=O.NC(N)O
barrier: 3.61 ± 0.02 eV
reaction energy: 1.68 ± 0.02 eV